[R]C1C=CCC1 with chloride: computed barriers against R (gas phase, electronic energies; relative to the pair in contact; closed-shell steps only; lowest routes found; from a machine-learned potential)

R = isopropyl: CC(C)C1C=CCC1.[Cl-] → [CH-]=CCCC(Cl)C(C)C

barrier, kcal/mol
C1=CCCC1.[Cl-] → [CH-]=CCCCCl: 78.2 ± 0.4
C1=CC(c2ccncc2)CC1.[Cl-] → [CH-]=CCCC(Cl)c1ccncc1: 79.2 ± 0.8
CC1C=CCC1.[Cl-] → [CH-]=CCCC(C)Cl: 79.8 ± 0.5
NCC1C=CCC1.[Cl-] → [CH-]=CCCC(Cl)CN: 80.4 ± 0.6
C=CC1C=CCC1.[Cl-] → [CH-]=CCCC(Cl)C=C: 80.7 ± 0.6
CC(C)C1C=CCC1.[Cl-] → [CH-]=CCCC(Cl)C(C)C: 82.5 ± 0.6